FC1CS1 with 6 partners: lowest calculated barriers found (electronic energies, gas phase; relative to the pair in contact; products in contact; ±0.5 kcal/mol)

| partner | products | barrier (kcal/mol) | reaction energy (kcal/mol) |
|---|---|---|---|
| cyanide | N#CCC(F)[S-] | 8.3 | -35.6 |
| acetate | CC(=O)OCC(F)[S-] | 10.6 | -8.5 |
| borohydride | B.CC(F)[S-] | 12.0 | -10.1 |
| acetylium | C1=[S+]C1.CC(=O)F | 15.7 | 3.0 |
| dihydrogen phosphate | O=P([O-])(O)OC(F)CS | 22.2 | -16.2 |
| bromide | BrC1CS1.[F-] | 49.4 | 30.7 |